Loss of hydrogen fluoride: 6 computed examples (electronic energies, gas phase; products apart; closed-shell steps only; ±0.6 kcal/mol)

(barrier, reaction energy; kcal/mol)
CC/C(S)=C/C(F)CC | C/C=C/C=C(\S)CC.F | 59.9 | +9.1
CC/C(S)=C/C(F)CC | CC/C=C/C(=S)CC.F | 29.1 | +7.7
CC(O)(/C=C/O)CCF | C=CC(C)(O)/C=C/O.F | 62.2 | +12.7
C/C(=C(/O)C=O)C(C)(F)Cl | C/C(Cl)=C(\C)C(=O)C=O.F | 40.5 | +13.5
COCC(F)(CO)OCCl | CO/C=C(/CO)OCCl.F | 51.5 | +17.5
C/C(=N/C(O)F)C(C)C | C/C(=N/C=O)C(C)C.F | 33.0 | +6.2